Easiest reactions found, calculated (gas phase, no zero-point energy; relative to separate molecules; products apart, ions in contact; closed-shell steps only)

From CN(C)CC(=O)Cl
1. CN(C)CCl.[C-]#[O+]; barrier 35.6 ± 0.5 kcal/mol, energy change 5.4 ± 0.5 kcal/mol  (loss of carbon monoxide)
2. CN(C)C=C=O.Cl; barrier 47.4 ± 0.5 kcal/mol, energy change 34.2 ± 0.5 kcal/mol  (loss of hydrogen chloride)
3. CN(C)C(Cl)C=O; barrier 48.3 ± 0.5 kcal/mol, energy change 8.1 ± 0.5 kcal/mol
4. C=[N+](C)CC=O.[Cl-]; barrier 53.5 ± 0.5 kcal/mol, energy change 29.6 ± 0.5 kcal/mol  (loss of chloride)
5. C=C(O)Cl.C=NC; barrier 63.8 ± 0.5 kcal/mol, energy change 33.6 ± 0.5 kcal/mol
6. CN1CC(=O)C1.Cl; barrier 72.3 ± 0.5 kcal/mol, energy change 26.9 ± 0.5 kcal/mol  (loss of hydrogen chloride)
7. CN(C)/C=C(/O)Cl; barrier 76.1 ± 0.5 kcal/mol, energy change 22.1 ± 0.5 kcal/mol  ([1,3] hydrogen shift)
8. CN(C)C1(Cl)CO1; barrier 78.8 ± 0.5 kcal/mol, energy change 26.4 ± 0.5 kcal/mol

* * *

From O=C(CC1CCC1)c1ccco1
1. CC/C=C/CC(=O)c1ccco1; barrier 78.2 ± 2.1 kcal/mol, energy change -4.6 ± 0.5 kcal/mol
2. O=CC=C=CC(=O)CC1CCC1; barrier 89.4 ± 0.5 kcal/mol, energy change 32.0 ± 0.5 kcal/mol

* * *

From O=CCc1cccs1.O=[O+][O-]
1. O=C(Cc1cccs1)OOO; barrier 15.4 ± 2.2 kcal/mol, energy change -64.7 ± 0.8 kcal/mol  (addition)

* * *

From C=[N+](C)[O-].O=CCB(O)O
1. CN(O)CC(=O)CB(O)O; barrier 41.2 ± 0.7 kcal/mol, energy change -24.3 ± 0.7 kcal/mol  (addition)

* * *

From C=[N+]=[N-].O=CCCCO
1. OCCCC1CN=NO1; barrier 14.5 ± 0.6 kcal/mol, energy change -11.2 ± 0.6 kcal/mol  ([3+2] cycloaddition)
2. N#N.OCCCC1CO1; barrier 20.8 ± 0.6 kcal/mol, energy change -50.1 ± 0.6 kcal/mol
3. OCCCC1N=NCO1; barrier 20.9 ± 0.6 kcal/mol, energy change -23.2 ± 0.6 kcal/mol  ([3+2] cycloaddition)
4. N#N.[CH2-][OH+]CCCC=O; barrier 32.2 ± 0.6 kcal/mol, energy change 19.7 ± 0.6 kcal/mol  (substitution at carbon)
5. C=NNC(=O)CCCO; barrier 51.6 ± 0.6 kcal/mol, energy change -35.1 ± 0.6 kcal/mol  (addition)

* * *

From C=C(C)CC=O.CN(C)C
1. C=C(C)CC(OC)N(C)C; barrier 67.4 ± 0.7 kcal/mol, energy change -7.0 ± 0.7 kcal/mol
2. CCC(C)(CC=O)N(C)C; barrier 83.8 ± 0.7 kcal/mol, energy change -20.5 ± 0.7 kcal/mol
3. CC(CC=O)CCN(C)C; barrier 94.2 ± 0.7 kcal/mol, energy change -24.2 ± 0.7 kcal/mol  (addition)

* * *

From CB/C(C)=C\P.O=C1C=CC1
1. CB[C@](C)(C=P)[C@H]1CCC1=O; barrier 13.5 ± 0.8 kcal/mol, energy change -27.0 ± 0.8 kcal/mol  (addition)
2. CB[C@H]1CC(=O)[C@H]1/C(C)=C\P; barrier 18.6 ± 0.8 kcal/mol, energy change -26.7 ± 0.8 kcal/mol
3. CBC(C)(C=P)C1CC(=O)C1; barrier 20.3 ± 0.8 kcal/mol, energy change -24.6 ± 0.8 kcal/mol  (addition)
4. CB(OC1=CCC1)/C(C)=C\P; barrier 35.8 ± 0.8 kcal/mol, energy change -50.8 ± 0.8 kcal/mol  (addition)
5. CB[C@@]1(C)[C@H]2C=C(C2)O[C@H]1P; barrier 52.8 ± 0.8 kcal/mol, energy change 46.2 ± 0.8 kcal/mol  ([4+2] cycloaddition)

* * *

From O=C(O)CC(=O)CC1CC1
1. C=C(O)CC1CC1.O=C=O; barrier 27.7 ± 0.4 kcal/mol, energy change 4.2 ± 0.4 kcal/mol  (loss of carbon dioxide)
2. O=C(C=C(O)O)CC1CC1; barrier 66.3 ± 0.5 kcal/mol, energy change 5.6 ± 0.4 kcal/mol  ([1,3] hydrogen shift)
3. O=C(O)C/C(O)=C/C1CC1; barrier 73.9 ± 0.4 kcal/mol, energy change 8.2 ± 0.4 kcal/mol  ([1,3] hydrogen shift)
4. CC/C=C\C(=O)CC(=O)O; barrier 78.4 ± 0.5 kcal/mol, energy change -6.6 ± 0.4 kcal/mol
5. O=C1CC(O)(O)C2(CC2)C1; barrier 83.8 ± 0.5 kcal/mol, energy change 4.5 ± 0.4 kcal/mol